Calculated reaction path (electronic energies, gas phase; ±1.9 kJ/mol)

COCC#[N+][O-] → COC=C=NO ([1,4] hydrogen shift)

Start (Å)
C 0.22 0.93 1.07
N 1.08 0.85 1.84
O 1.97 0.81 2.65
C -0.80 0.77 0.00
O -1.07 -0.56 -0.30
C 0.03 -1.23 -0.88
H -0.44 1.31 -0.88
H -1.73 1.23 0.33
H 0.35 -0.72 -1.79
H 0.87 -1.28 -0.19
H -0.30 -2.23 -1.12

Saddle point (Å), 253 kJ/mol above the start
C 0.13 0.02 1.50
N 0.92 0.86 1.94
O 1.35 1.80 1.17
C -0.67 0.51 0.37
O -1.04 -0.29 -0.64
C -0.03 -1.21 -1.04
H 0.38 1.36 0.21
H -1.50 1.16 0.65
H 0.89 -0.68 -1.29
H 0.17 -1.91 -0.23
H -0.41 -1.73 -1.91

Product (Å), 43 kJ/mol from the start
C 0.02 0.62 0.95
N 1.05 0.79 1.61
O 1.94 1.77 1.12
C -1.15 0.31 0.42
O -1.34 -0.64 -0.53
C -0.17 -1.35 -0.89
H 1.52 2.15 0.33
H -2.05 0.83 0.69
H 0.59 -0.66 -1.28
H 0.24 -1.88 -0.03
H -0.46 -2.05 -1.66

Bond lengths, start to saddle to product (Å; atoms in order): C4–H7 1.09, 1.36, 3.25; O3–H7 4.31, 1.43, 0.97